Isomers by computed energy, kcal/mol (gas phase, electronic energies; best shapes found; machine-learned potential)

CC#C/C(C)=C(/C)C=S < CC=C=C(C)C(C)=C=S < CC1=C=C(C)[C@]2(C)S[C@H]12
0, 7 ± 1, 35 ± 2

CP(C)CC(=O)O/N=C/CN < CP(C)/C=C(\O)O/N=C/CN < CP(C)CC(=O)O/N=[C-]/C[NH3+]
0, 21 ± 1, 60 ± 1